Calculated reactions, lowest barriers found (electronic energies, gas phase; products apart; closed-shell steps only; from a machine-learned potential)

From NC(=O)/C=C/CO

| product | reaction energy (kJ/mol) | barrier (kJ/mol) |
|---|---|---|
| N=C(O)/C=C/CO | 45 ± 2 | 188 ± 2 |
| N/C(O)=C/C1CO1 | 124 ± 2 | 225 ± 2 |
| NC1=CC(CO)O1 | 149 ± 2 | 237 ± 2 |
| NC(O)=C=CCO | 166 ± 2 | 285 ± 2 |
| NC(=O)CC1CO1 | 41 ± 2 | 295 ± 2 |
| C=CC(O)C(N)=O | -7 ± 2 | 296 ± 2 |
| C=C=CC(N)=O.O | 92 ± 2 | 324 ± 2 |
| NC(=O)[C@H]1C[C@@H]1O | 20 ± 2 | 328 ± 9 |
| C=CCO.N=C=O | 78 ± 2 | 330 ± 2 |
| O=C1NC1CCO | 145 ± 2 | 342 ± 2 |
| C=CC(N)=O.C=O | 86 ± 2 | 394 ± 2 |

From N#CC(=O)/C=C/C(O)F

| product | reaction energy (kJ/mol) | barrier (kJ/mol) |
|---|---|---|
| F.N#CC(=O)/C=C/C=O | 40 ± 3 | 193 ± 3 |
| N#C/C(O)=C/C=C(\O)F | 7 ± 3 | 260 ± 3 |
| N#C/C(O)=C/C=C(/O)F | 8 ± 3 | 262 ± 3 |
| F.N#CC(=O)C=C=CO | 131 ± 3 | 291 ± 3 |
| N#CC(O)=C=CC(O)F | 102 ± 3 | 312 ± 3 |
| N#CC(=O)C=C=CF.O | 158 ± 3 | 338 ± 3 |
| C=CC(=O)C#N.O=CF | 30 ± 3 | 374 ± 3 |

From CC(=O)/C=C\C(O)CO

| product | reaction energy (kJ/mol) | barrier (kJ/mol) |
|---|---|---|
| C/C(O)=C/C=C(\O)CO | 13 ± 2 | 160 ± 2 |
| C/C(O)=C/CC(=O)CO | -26 ± 2 | 160 ± 2 |
| C[C@]1(O)C=C[C@@H](CO)O1 | -17 ± 2 | 170 ± 2 |
| C=O.CC(=O)C/C=C\O | 75 ± 2 | 176 ± 2 |
| C=O.CC(=O)C/C=C/O | 92 ± 2 | 197 ± 2 |
| CC(=O)C[C@H]1OC[C@H]1O | 33 ± 2 | 256 ± 2 |
| C/C(=C/C=C/O)OCO | 68 ± 2 | 263 ± 2 |
| CC(O)=C=CC(O)CO | 109 ± 2 | 307 ± 2 |

From Nc1ccc(C(=O)/C=C/CO)cc1

| product | reaction energy (kJ/mol) | barrier (kJ/mol) |
|---|---|---|
| Nc1ccc(C(=O)CC2CO2)cc1 | 46 ± 4 | 280 ± 4 |

From NC(=O)C(=O)/C=C/C(O)CCO

| product | reaction energy (kJ/mol) | barrier (kJ/mol) |
|---|---|---|
| N=C(O)C(=O)/C=C/C(O)CCO | 66 ± 4 | 218 ± 4 |
| NC(=O)C(=O)C=C=CCCO.O | 109 ± 4 | 337 ± 4 |
| CCO.NC(=O)C(=O)/C=C/C=O | 66 ± 4 | 387 ± 4 |
| C=O.CC(O)/C=C/C(=O)C(N)=O | 85 ± 4 | 411 ± 4 |

From CC(=O)/C=C/C(O)C(C)(C)C

| product | reaction energy (kJ/mol) | barrier (kJ/mol) |
|---|---|---|
| C=C(C)C.CC(=O)C/C=C\O | 84 ± 2 | 248 ± 2 |
| CC(=O)C=C=CC(C)(C)C.O | 91 ± 2 | 335 ± 2 |